Calculated barriers for different R in [R]CC=O with methanethiol (addition) (gas phase, electronic energies; relative to separate molecules; lowest routes found; ±0.5 kcal/mol)

R = ethyl: CCCC=O.CS → CCCC(O)SC

| R | barrier (kcal/mol) | reaction energy (kcal/mol) |
|---|---|---|
| bromo | 32.2 | -17.1 |
| acetyl | 33.0 | -17.8 |
| mercapto | 33.6 | -15.5 |
| ethyl | 34.9 | -14.5 |
| H | 35.1 | -14.7 |
| cyclopropyl | 35.1 | -15.7 |
| aminomethyl | 36.8 | -12.8 |